Calculated reactions, lowest barriers found (gas phase, no zero-point energy; relative to separate molecules; products apart, ions in contact; closed-shell steps only; from a machine-learned potential)

Reactant: CSC(C)(O)CNN
Product: CC(=O)CNN.CS
Barrier: 50 ± 1 kcal/mol
Reaction energy: +12 ± 1 kcal/mol

Reactant: CSC(C)(O)CNN
Product: C/C(O)=C/NN.CS
Barrier: 58 ± 1 kcal/mol
Reaction energy: +19 ± 1 kcal/mol

Reactant: CSC(C)(O)CNN
Product: CSC(C)(O)C=N.N
Barrier: 68 ± 1 kcal/mol
Reaction energy: -11 ± 1 kcal/mol

Reactant: CSC(C)(O)CNN
Product: CS/C(C)=C\NN.O
Barrier: 71 ± 1 kcal/mol
Reaction energy: +13 ± 1 kcal/mol

Reactant: CSC(C)(O)CNN
Product: C=C(CNN)SC.O
Barrier: 72 ± 1 kcal/mol
Reaction energy: +18 ± 1 kcal/mol

* * *

Reactant: C1=CSNC1
Product: C=C[CH-][S+]=N
Barrier: 48 ± 1 kcal/mol
Reaction energy: +23 ± 1 kcal/mol

Reactant: C1=CSNC1
Product: C1=S=NCC1
Barrier: 58 ± 1 kcal/mol
Reaction energy: +18 ± 1 kcal/mol

Reactant: C1=CSNC1
Product: S=CC1CN1
Barrier: 59 ± 2 kcal/mol
Reaction energy: +14 ± 1 kcal/mol

Reactant: C1=CSNC1
Product: N/C=C\C=S
Barrier: 73 ± 1 kcal/mol
Reaction energy: -13 ± 1 kcal/mol

* * *

Reactant: C[C@H]1N[C@H](N)[C@@H]1Cl
Product: CC(CCl)NC=N
Barrier: 54 ± 1 kcal/mol
Reaction energy: -16 ± 1 kcal/mol

Reactant: C[C@H]1N[C@H](N)[C@@H]1Cl
Product: C[C@@H](N)[C@@H](Cl)C=N
Barrier: 57 ± 1 kcal/mol
Reaction energy: -9 ± 1 kcal/mol

Reactant: C[C@H]1N[C@H](N)[C@@H]1Cl
Product: C[C@H]1N=C[C@@H]1Cl.N
Barrier: 58 ± 1 kcal/mol
Reaction energy: +17 ± 1 kcal/mol

Reactant: C[C@H]1N[C@H](N)[C@@H]1Cl
Product: CC1=CC(N)N1.Cl
Barrier: 60 ± 1 kcal/mol
Reaction energy: +20 ± 1 kcal/mol

Reactant: C[C@H]1N[C@H](N)[C@@H]1Cl
Product: C=CC(Cl)C(N)N
Barrier: 71 ± 1 kcal/mol
Reaction energy: -5 ± 1 kcal/mol

* * *

Reactant: CCC(/C=C/Cl)C(C)=O
Product: C=C.CC(=O)/C=C/CCl
Barrier: 58 ± 1 kcal/mol
Reaction energy: +25 ± 1 kcal/mol

Reactant: CCC(/C=C/Cl)C(C)=O
Product: CCC1C=C[O+]=C1C.[Cl-]
Barrier: 60 ± 1 kcal/mol
Reaction energy: +53 ± 1 kcal/mol

Reactant: CCC(/C=C/Cl)C(C)=O
Product: CCC1=C[C@H](Cl)O[C@H]1C
Barrier: 67 ± 2 kcal/mol
Reaction energy: -4 ± 1 kcal/mol

Reactant: CCC(/C=C/Cl)C(C)=O
Product: C=C(O)C(/C=C/Cl)CC
Barrier: 69 ± 1 kcal/mol
Reaction energy: +12 ± 1 kcal/mol

Reactant: CCC(/C=C/Cl)C(C)=O
Product: CC[C@H]1C(=O)C[C@H]1CCl
Barrier: 69 ± 2 kcal/mol
Reaction energy: +2 ± 1 kcal/mol

Reactant: CCC(/C=C/Cl)C(C)=O
Product: CCC(/C=C/Cl)=C(\C)O
Barrier: 71 ± 1 kcal/mol
Reaction energy: +7 ± 1 kcal/mol

* * *

Reactant: CC[C@]1(C)N(C)CC[C@@]1(C)N
Product: C.CC[C@]1(C)N=CC[C@@]1(C)N
Barrier: 82 ± 2 kcal/mol
Reaction energy: +4 ± 1 kcal/mol

Reactant: CC[C@]1(C)N(C)CC[C@@]1(C)N
Product: C/C=C(\C)N(C)CCC(C)N
Barrier: 104 ± 1 kcal/mol
Reaction energy: +14 ± 1 kcal/mol

Reactant: CC[C@]1(C)N(C)CC[C@@]1(C)N
Product: CC[C@@]1(C)[C@H](C)[C@H](N)CN1C
Barrier: 112 ± 1 kcal/mol
Reaction energy: +2 ± 1 kcal/mol

* * *

Reactant: O=N/C(C#CF)=C(/O)NO
Product: O=NC(=C=CF)C(=O)NO
Barrier: 33 ± 1 kcal/mol
Reaction energy: -16 ± 1 kcal/mol

* * *

Reactant: C=C(C=O)SSS/C=C(\S)Br
Product: C=C(C=O)SS.S=CC(=S)Br
Barrier: 34 ± 1 kcal/mol
Reaction energy: +27 ± 1 kcal/mol

Reactant: C=C(C=O)SSS/C=C(\S)Br
Product: O=C=C1CC(S)(Br)CSSS1
Barrier: 57 ± 1 kcal/mol
Reaction energy: -19 ± 1 kcal/mol

* * *

Reactant: C[C@]12CN(CCS1)[C@H]2S
Product: CC12C[NH+](CCS1)C2[S-]
Barrier: 25 ± 1 kcal/mol
Reaction energy: +9 ± 1 kcal/mol

Reactant: C[C@]12CN(CCS1)[C@H]2S
Product: C[C-]1CN2CC[S+]1C2S
Barrier: 50 ± 2 kcal/mol
Reaction energy: +36 ± 1 kcal/mol

Reactant: C[C@]12CN(CCS1)[C@H]2S
Product: C[C-]1C(S)N2CC[S+]1C2
Barrier: 54 ± 2 kcal/mol
Reaction energy: +33 ± 1 kcal/mol

Reactant: C[C@]12CN(CCS1)[C@H]2S
Product: CC1=C(S)N(CCS)C1
Barrier: 67 ± 2 kcal/mol
Reaction energy: +12 ± 1 kcal/mol

* * *

Reactant: O=C1C[SiH2]/C(=C/S)N1
Product: OC1=[NH+]/C(=C\[S-])[SiH2]C1
Barrier: 45 ± 1 kcal/mol
Reaction energy: +25 ± 1 kcal/mol

Reactant: O=C1C[SiH2]/C(=C/S)N1
Product: OC1=N/C(=C\S)[SiH2]C1
Barrier: 46 ± 1 kcal/mol
Reaction energy: +9 ± 1 kcal/mol

Reactant: O=C1C[SiH2]/C(=C/S)N1
Product: OC1=C[SiH2]/C(=C/S)N1
Barrier: 68 ± 1 kcal/mol
Reaction energy: +17 ± 1 kcal/mol

Reactant: O=C1C[SiH2]/C(=C/S)N1
Product: N/C(=C\S)[SiH2]C=C=O
Barrier: 76 ± 1 kcal/mol
Reaction energy: +21 ± 1 kcal/mol

Reactant: O=C1C[SiH2]/C(=C/S)N1
Product: C[SiH2]c1csc(=O)[nH]1
Barrier: 100 ± 1 kcal/mol
Reaction energy: -13 ± 1 kcal/mol

Reactant: O=C1C[SiH2]/C(=C/S)N1
Product: C[SiH2]/C(=C/S)N=C=O
Barrier: 102 ± 1 kcal/mol
Reaction energy: +7 ± 1 kcal/mol

* * *

Reactant: C=C(C)C(=C)ON
Product: CC1=C(ON)CC1
Barrier: 47 ± 1 kcal/mol
Reaction energy: +9 ± 1 kcal/mol

Reactant: C=C(C)C(=C)ON
Product: C=C=C(C)C.N=O
Barrier: 62 ± 1 kcal/mol
Reaction energy: +41 ± 1 kcal/mol

* * *

Reactant: CCC(O)=S.O=C=C=CCS
Product: C/C=C(\O)SC(C=C=O)CS
Barrier: 20 ± 1 kcal/mol
Reaction energy: -22 ± 1 kcal/mol

Reactant: CCC(O)=S.O=C=C=CCS
Product: CCC(=O)SC(=C=O)CCS
Barrier: 23 ± 1 kcal/mol
Reaction energy: -42 ± 1 kcal/mol

* * *

Reactant: CC(=S)N1SN1Cl.N/C=N/OC=O
Product: CC(S)(N/C=N/OC=O)N1SN1Cl
Barrier: 43 ± 1 kcal/mol
Reaction energy: -12 ± 1 kcal/mol